Calculated reactions, lowest barriers found (gas phase, electronic energies; relative to separate molecules; from a machine-learned potential, ±0.6 kcal/mol)

reaction, reaction energy, barrier (kcal/mol)
C=CC(=C)C.N#CO >> C=CC(C)(C)N=C=O  -40.1  13.8
C=CC(=C)C.N#CO >> C=C(C)C(C)N=C=O  -40.1  15.2
C=CC(=C)C.N#CO >> C=C(C)CCN=C=O  -39.4  20.8
C=CC(=C)C.N#CO >> C=CC(C)CN=C=O  -36.5  25.1
C=CC(=C)C.N#CO >> C/C=C(/C)CN=C=O  -38.6  26.9
C=CC(=C)C.N#CO >> CC1=CCN=C(O)C1  -45.2  27.2
C=CC(=C)C.N#CO >> CC1=CCC(O)=NC1  -45.1  28.3
C=C(C)C#N.CC(=O)O >> CC(=O)OCC(C)C#N  -13.1  37.1
C=C(C)C#N.CC(=O)O >> CC(=O)OC(C)(C)C#N  -11.4  37.9
C=C(C)C#N.CC(=O)O >> C=C(C#N)CC(C)(O)O  2.3  76.4
C=C(C)C#N.CC(=O)O >> CC(=C=N)CCC(=O)O  4.7  79.4
C=C([SiH3])SN.CCS/N=C\Br >> CCSN(CBr)CC(=[SiH2])SN  4.5  48.2
C=C([SiH3])SN.CCS/N=C\Br >> C[C@]([SiH3])(SN)N1SCC[C@@H]1Br  -25.4  76.8
C1=CCC=C1.N#Cc1cccs1 >> N#CC1=C[C@H]2[C@@H](S1)[C@H]1C=C[C@@H]2C1  -9.8  24.3
C1=CCC=C1.N#Cc1cccs1 >> N#CC1=C[C@H]2[C@@H](S1)[C@@H]1C=C[C@H]2C1  -10.5  24.8
C1=CCC=C1.N#Cc1cccs1 >> N#C[C@]12SC=C[C@H]1[C@H]1C=C[C@@H]2C1  -8.4  26.5
C1=CCC=C1.N#Cc1cccs1 >> N#C[C@H]1SC=C[C@@H]1C1C=CC=C1  -1.6  40.1